Computed reactions and their energies (gas phase, electronic energies; products apart, ions in contact; closed-shell steps only; from a machine-learned potential, ±0.6 kcal/mol)

{
 "reactant": "C=C(C)/C([SiH2]C)=C(\\O)CC",
 "reactions_kcal_mol": [
  {
   "product": "CCC(=O)C([SiH2]C)=C(C)C",
   "reaction_energy": -6.6,
   "type": "[1,5] hydrogen shift"
  },
  {
   "product": "CCC(=O)[C@@]1([SiH2]C)C[C@@H]1C",
   "reaction_energy": -0.9
  },
  {
   "product": "C=C(C)C(=C=CC)[SiH2]C.O",
   "reaction_energy": 27.3,
   "type": "loss of water"
  },
  {
   "product": "C=C(C)C(=C=O)[SiH2]C.CC",
   "reaction_energy": 11.4,
   "type": "loss of ethane"
  }
 ]
}

* * *

{
 "reactant": "CCOC(Br)(CN)C1=NC1",
 "reactions_kcal_mol": [
  {
   "product": "CCO/C(C[NH3+])=C1C=N\\1.[Br-]",
   "reaction_energy": 21.4,
   "type": "loss of bromide"
  },
  {
   "product": "Br.CCO/C(CN)=C1C=N\\1",
   "reaction_energy": 37.7,
   "type": "loss of hydrogen bromide"
  },
  {
   "product": "C=C.NCC(O)(Br)C1=NC1",
   "reaction_energy": 16.8,
   "type": "loss of ethylene"
  },
  {
   "product": "C=N.CCOC(Br)C1=NC1",
   "reaction_energy": 28.1
  }
 ]
}

* * *

{
 "reactant": "CC1=COBC1F",
 "reactions_kcal_mol": [
  {
   "product": "CC1=C[BH-](F)[O+]=C1",
   "reaction_energy": -22.9,
   "type": "[1,2] shift of a group"
  },
  {
   "product": "CC1=C(F)[BH2-][O+]=C1",
   "reaction_energy": 14.1,
   "type": "[1,2] hydrogen shift"
  },
  {
   "product": "CC1C=[O+][BH-]=C1F",
   "reaction_energy": 39.8,
   "type": "[1,2] hydrogen shift"
  },
  {
   "product": "C=C1C=[O+][BH2-]C1F",
   "reaction_energy": 33.0,
   "type": "[1,4] hydrogen shift"
  },
  {
   "product": "B=O.CC=C=CF",
   "reaction_energy": 30.1
  }
 ]
}

* * *

{
 "reactant": "CCCCOC#COC",
 "reactions_kcal_mol": [
  {
   "product": "C=CCC.COC=C=O",
   "reaction_energy": -13.0
  },
  {
   "product": "C=[O+]/[C-]=C/OCCCC",
   "reaction_energy": 33.9,
   "type": "[1,4] hydrogen shift"
  },
  {
   "product": "C=CCC.COC#CO",
   "reaction_energy": 16.5
  }
 ]
}